Computed reactant, transition state and product (gas phase, no zero-point energy; ±3 kJ/mol)

C=C(S)C(=S)O[SiH3] → C=C1S[SiH2]OC1=S.[H][H] (loss of hydrogen)

Start (Å)
C -1.4 -2.0 0.0
C -0.4 -1.2 -0.3
S 0.9 -1.6 -1.5
C -0.3 0.1 0.3
S -1.3 0.8 1.4
O 0.8 0.8 -0.2
Si 1.2 2.4 0.3
H -1.5 -3.0 -0.4
H -2.1 -1.7 0.7
H 0.4 -2.8 -1.8
H 1.5 2.3 1.8
H 2.4 2.6 -0.5
H 0.1 3.3 -0.0

Saddle point (Å), 209 kJ/mol above the start
C -1.5 -1.9 -0.0
C -0.7 -0.8 -0.3
S 0.9 -0.9 -1.0
C -1.2 0.5 -0.0
S -2.8 0.9 0.1
O -0.3 1.5 0.1
Si 1.4 1.4 -0.1
H -1.1 -2.9 -0.2
H -2.5 -1.8 0.4
H 1.9 -0.3 0.3
H 2.4 0.3 0.8
H 2.1 1.7 -1.3
H 1.7 2.4 1.0

Product (Å), -16 kJ/mol from the start
C -1.8 -1.8 -0.1
C -1.0 -0.7 -0.0
S 0.7 -0.9 -0.2
C -1.6 0.6 0.3
S -3.1 1.0 0.5
O -0.6 1.6 0.3
Si 1.0 1.2 0.1
H -1.4 -2.8 -0.3
H -2.9 -1.7 0.0
H 3.7 -0.3 -0.5
H 4.0 0.4 -0.5
H 1.5 1.9 -1.1
H 1.8 1.6 1.3

Bond lengths, start to saddle to product (Å; atoms in order): S3–H10 1.34, 1.73, 2.99; Si7–H11 1.47, 1.68, 3.17; S3–Si7 4.35, 2.47, 2.12; H10–H11 6.35, 0.96, 0.75


C[S-].N=C=NCC1CO1 → CS.[N-]=C=NCC1CO1 (hydrogen transfer between molecules)

Start (Å)
C -0.7 1.0 0.2
N 0.6 0.4 0.6
C 1.2 -0.2 -0.3
N 1.9 -0.7 -1.1
C -0.6 2.5 0.2
C -1.9 3.3 0.4
O -0.9 3.2 1.4
H -1.4 0.7 1.0
H -1.0 0.6 -0.7
H 1.9 -1.8 -1.3
H 0.2 2.9 -0.4
H -1.9 4.3 -0.1
H -2.8 2.8 0.5
C 1.1 -3.9 0.1
S 1.6 -3.7 -1.6
H 1.1 -2.9 0.6
H 1.7 -4.5 0.7
H 0.1 -4.3 0.2

Saddle point (Å), 1 kJ/mol above the start
C -0.7 1.0 0.3
N 0.6 0.4 0.6
C 1.2 -0.2 -0.3
N 1.9 -0.7 -1.1
C -0.6 2.5 0.2
C -1.9 3.3 0.4
O -0.9 3.2 1.4
H -1.5 0.7 1.0
H -1.0 0.6 -0.7
H 1.8 -1.9 -1.4
H 0.2 2.9 -0.4
H -1.9 4.3 -0.1
H -2.8 2.8 0.5
C 1.1 -3.8 0.1
S 1.7 -3.6 -1.6
H 1.1 -2.9 0.6
H 1.7 -4.5 0.7
H 0.1 -4.2 0.1

Product (Å), -18 kJ/mol from the start
C -0.7 0.7 0.6
N 0.5 0.0 1.0
C 1.4 -0.1 0.1
N 2.2 -0.3 -0.8
C -0.5 2.2 0.4
C -1.6 3.1 0.4
O -0.6 3.1 1.5
H -1.4 0.6 1.4
H -1.1 0.3 -0.3
H 1.7 -2.0 -1.8
H 0.4 2.4 -0.2
H -1.5 4.0 -0.2
H -2.6 2.8 0.6
C 0.7 -3.4 -0.3
S 1.2 -3.2 -2.0
H 0.3 -2.6 0.1
H 1.6 -3.7 0.3
H -0.0 -4.3 -0.3

Bond lengths, start to saddle to product (Å; atoms in order): N4–H10 1.12, 1.25, 1.99; H10–S15 1.89, 1.67, 1.36


N#CCC1=CC(=O)NC1=O.[Cl-] → Cl.N#C/C=C1\C=C([O-])NC1=O (hydrogen transfer between molecules)

Start (Å)
O -0.9 1.1 -2.0
C -0.9 0.4 -1.0
N -2.0 -0.4 -0.5
C -1.6 -1.2 0.5
O -2.4 -2.0 1.1
C -0.2 -1.0 0.7
C 0.2 -0.0 -0.1
C 1.5 0.7 -0.3
C 2.6 -0.1 0.2
N 3.5 -0.7 0.6
H -3.0 -0.3 -0.8
H 0.4 -1.5 1.4
H 1.7 1.0 -1.3
H 1.4 1.6 0.3
Cl -0.7 2.5 1.2

Saddle point (Å), 37 kJ/mol above the start
O -1.0 1.0 -2.0
C -1.0 0.2 -1.1
N -2.0 -0.6 -0.7
C -1.6 -1.5 0.3
O -2.4 -2.3 0.8
C -0.3 -1.1 0.6
C 0.2 -0.1 -0.2
C 1.3 0.6 -0.3
C 2.5 0.1 0.4
N 3.5 -0.3 0.9
H -2.9 -0.6 -1.2
H 0.3 -1.6 1.4
H 1.5 1.2 -1.2
H 1.0 1.8 0.7
Cl 0.6 3.0 1.5

Product (Å), +33 kJ/mol from the start
O -1.0 1.0 -2.0
C -1.0 0.2 -1.1
N -2.0 -0.6 -0.7
C -1.6 -1.5 0.3
O -2.4 -2.3 0.8
C -0.3 -1.2 0.6
C 0.2 -0.2 -0.2
C 1.4 0.5 -0.4
C 2.5 0.1 0.4
N 3.5 -0.2 1.0
H -2.9 -0.6 -1.2
H 0.3 -1.7 1.4
H 1.5 1.2 -1.2
H 0.8 2.0 0.8
Cl 0.5 3.0 1.6

Bond lengths, start to saddle to product (Å; atoms in order): C8–H14 1.10, 1.55, 1.98; H14–Cl15 2.45, 1.45, 1.32